Easiest reactions found, calculated (gas phase, electronic energies; products apart; machine-learned potential)

{"reactant": "O=C=NN1OCO1", "reactions_kcal_mol": [{"product": "C=O.N#N.O=C=O", "barrier": 19.9, "reaction_energy": -143.9, "error": 0.5}, {"product": "C=O.O=C=NN=O", "barrier": 23.1, "reaction_energy": -34.4, "error": 2.1, "type": "retro-[2+2] cycloaddition"}]}